Calculated reaction energies (gas phase, electronic energies; reactants and products apart; closed-shell steps only; from a machine-learned potential, ±0.8 kcal/mol)

C[C:3]#CC=[C:4]=N.O=C1C(O)[N:2]=[N:1]1 → C[C:3]1=C=C[C:4](=N)[N:1]2C(=O)C(O)[N:2]21 ([4+2] cycloaddition): formed N1–C4, N2–C3; energy change -28.7 kcal/mol

C[C:3]#C[CH:4]=C=N.O=C1C(O)[N:2]=[N:1]1 → C[C:3](=C=[C:4]=C=N)[N:1]1C(=O)C(O)[NH:2]1 (addition): broken C4–H5; formed N1–C3, N2–H5; energy change -21.8 kcal/mol

* * *

CC(C)C(=O)C(C)[N:1](C)[CH2:2][OH:3] → CC(C)C(=O)C(C)[NH:1]C.[CH2:2]=[O:3] (loss of formaldehyde): broken N1–C2, O3–H4; formed N1–H4; energy change +17.1 kcal/mol

* * *

CCOCC[O:1][NH:2][CH3:3] → CCOCC[OH:1].[NH:2]=[CH2:3] (fragmentation): broken O1–N2, C3–H4; formed O1–H4; energy change -19.1 kcal/mol